Loss of water, calculated reaction energy and barrier (gas phase, no zero-point energy; products apart; closed-shell steps only; from a machine-learned potential, ±0.5 kcal/mol)

(reaction energy, barrier; kcal/mol)
C[C@]1(CF)C[C@](O)(C=C=N)N1>>CC1(CF)C/C(=C\C#N)N1.O  -14  53
CC(C)(O)C#CN>>C=C(C)C#CN.O  13  67
BC1=C([C@H](O)F)[C@H]1O>>BC1=CC/1=C(/O)F.O  29  68
C/C(=C/O)C(C)CO>>C=C(C)/C(C)=C\O.O  10  69
C/C(O)=C1/CP1>>C=C=C1CP1.O  31  85
CC1(F)CC=C=C(O)C1>>CC1(F)C=CC#CC1.O  35  91